Computed activation energies (gas phase, no zero-point energy; relative to separate molecules; machine-learned potential, ±0.8 kcal/mol)

reaction, barrier (kcal/mol)
C=NOCC=S.CO/N=C/CBr >> C=NO/C=C\SN(CCBr)OC  33.6
C=NOCC=S.CO/N=C/CBr >> CON(/C=C/Br)CNOCC=S  39.7